Easiest reactions found, calculated (electronic energies, gas phase; reactants and products apart; closed-shell steps only; from a machine-learned potential)

reaction, barrier, reaction energy (kJ/mol)
CC(S)CSC(C)C >> C=CCSC(C)C.S  289 ± 3  91 ± 2
CC(S)CSC(C)C >> CC=S.CSC(C)C  337 ± 9  96 ± 2
CC(S)CSC(C)C >> CCCSCC(C)S  388 ± 2  5 ± 2
O=C1OCC1Br.S=NCC#CS >> O[C@]1(C(=C=S)CN=S)OC[C@@H]1Br  83 ± 9  -78 ± 9
O=C1OCC1Br.S=NCC#CS >> O=C1OCC1(Br)[NH+]([S-])CC#CS  108 ± 9  -47 ± 9
O=C1OCC1Br.S=NCC#CS >> O=C(SC#CCN=S)C(Br)CO  143 ± 9  -73 ± 9
O=C1OCC1Br.S=NCC#CS >> S=C=C(CN=S)O[C@H]1OC[C@@H]1Br  193 ± 9  7 ± 9
O=C1OCC1Br.S=NCC#CS >> S=C=C(CN=S)O[C@H]1OC[C@H]1Br  199 ± 9  5 ± 9
CC[C@H](Cl)O/N=C/[C@H](C)O >> CC(O)C#N.CCC(O)Cl  236 ± 3  -105 ± 3